Computed activation energies (gas phase, electronic energies; relative to separate molecules; ±0.8 kcal/mol)

**CN(N)CF.O=C1NN=C1Cl**

| product | barrier (kcal/mol) |
|---|---|
| CN(CF)NC(=O)N/N=C/Cl | 27 |
| CN(CF)NC1(O)NN=C1Cl | 32 |